Computed barriers and reaction energies (gas phase, no zero-point energy; reactants and products apart; closed-shell steps only)

C[C:1]1(N)/C(=N/O)C[C:2]1=S>>C/[C:1](N)=C(/C[C:2]#[S+])[N-]O
broken C1-C2
Ea = 43.1 ± 2.1 kcal/mol, ΔE +37.3 ± 2.1 kcal/mol

CC1(N)/C(=N/O)[CH2:3][C:1]1=[S:2]>>C[C@]1(N)/C(=N/O)[C@@H:3]2[C@H:1]1[S:2]2
broken C3-H4; formed C1-H4, S2-C3
Ea = 52.9 ± 0.7 kcal/mol, ΔE +2.0 ± 0.6 kcal/mol

O/N=C1\CC(=S)[C:2]1([CH3:1])[NH2:3]>>O/N=C1\CC(=S)[C:2]1=[CH2:1].[NH3:3]
broken C1-H4, C2-N3; formed N3-H4
Ea = 68.2 ± 0.6 kcal/mol, ΔE +15.5 ± 0.6 kcal/mol

CC1([NH2:1])[C:2](=S)C/[C:3]1=N\[OH:4]>>C[C@@]1([NH3+:1])[C@:2]2([S-])C[C@:3]12N=[O:4]
broken O4-H5; formed N1-H5, C2-C3
Ea = 70.2 ± 0.7 kcal/mol, ΔE +39.7 ± 0.6 kcal/mol

CC[C:1](C)=C=[C:2]1C[CH:3]1[CH3:4]>>CC[CH:1](C)C#[C:2]C[CH:3]=[CH2:4]
broken C2-C3, C4-H5; formed C1-H5
Ea = 42.3 ± 0.4 kcal/mol, ΔE -12.1 ± 0.4 kcal/mol

CCC(C)=C=[C:1]1C[CH:2]1[CH3:3]>>CCC(C)=C=[CH:1]C[CH:2]=[CH2:3]
broken C1-C2, C3-H4; formed C1-H4
Ea = 61.5 ± 0.4 kcal/mol, ΔE -12.9 ± 0.4 kcal/mol

CCC(C)=C=[C:1]1[CH2:2][CH:3]1C>>CCC(C)=C=[CH:1][C:3](C)=[CH2:2]
broken C1-C2, C3-H4; formed C1-H4
Ea = 61.5 ± 0.5 kcal/mol, ΔE -20.4 ± 0.4 kcal/mol

CC(=C=[C:2]1C(C)[CH2:3]1)[CH2:1]C>>C/C(C#[C:2]C(C)[CH3:3])=[CH:1]/C
broken C1-H4, C2-C3; formed C3-H4
Ea = 61.7 ± 0.4 kcal/mol, ΔE -20.3 ± 0.4 kcal/mol

CCC(=C=[C:2]1C[CH:3]1C)[CH3:1]>>CCC(C#[C:2]C[CH2:3]C)=[CH2:1]
broken C1-H4, C2-C3; formed C3-H4
Ea = 61.9 ± 0.4 kcal/mol, ΔE -16.6 ± 0.4 kcal/mol

C[C@@]1(S[NH2:1])C[O:2][CH2:3][C@H]1O>>C[C@]1(C[OH:2])S[NH:1][CH2:3][C@H]1O
broken N1-H4, O2-C3; formed N1-C3, O2-H4
Ea = 78.9 ± 0.7 kcal/mol, ΔE -3.3 ± 0.6 kcal/mol

C[C@@:1]1(SN)COC[C@H:2]1[OH:3]>>C[CH:1](COC[CH:2]=[O:3])SN
broken C1-C2, O3-H4; formed C1-H4
Ea = 89.0 ± 0.6 kcal/mol, ΔE +9.7 ± 0.6 kcal/mol

CC[NH:1]/C(=C(/C)N)[NH2:2]>>CC[NH2+:1]/C(=C(/C)N)[NH-:2]
broken N2-H3; formed N1-H3
Ea = 49.7 ± 0.6 kcal/mol, ΔE +33.6 ± 0.6 kcal/mol

CC[NH:1]/C(=C(/C)N)[NH2:2]>>CC[N-:1]/C(=C(/C)N)[NH3+:2]
broken N1-H3; formed N2-H3
Ea = 57.6 ± 0.6 kcal/mol, ΔE +50.0 ± 0.6 kcal/mol

C/[C:3](N)=C(/NC[CH3:1])[NH2:2]>>C[C:3]1(N)[C-]([NH3+:2])NC[CH2:1]1
broken C1-H4; formed C1-C3, N2-H4
Ea = 87.1 ± 0.6 kcal/mol, ΔE +44.7 ± 0.6 kcal/mol

NC([OH:3])=[C:4]=O.OCC1(O)[CH:1]=[CH:2]1>>NC(=[O:3])[C:4](=O)[C@H:1]1[C@@](O)(CO)[CH2:2]1
broken O3-H5; formed C1-C4, C2-H5
Ea = 7.8 ± 0.8 kcal/mol, ΔE -96.8 ± 0.8 kcal/mol

N[C:2](O)=C=[O:3].OCC1(O)C=[CH:1]1>>N[C@@:2](O)([C][OH:3])[C:1]1=C[C@]1(O)CO
broken C1-H4; formed C1-C2, H4-O3
Ea = 46.7 ± 0.8 kcal/mol, ΔE +2.8 ± 0.8 kcal/mol

CC/C(=[CH:1]\O)[O:2][CH:3]1[CH2:4][CH2:5]1>>CCC([CH:1](O)[CH2:5][CH:3]=[CH2:4])=[O:2]
broken O2-C3, C4-C5; formed C1-C5
Ea = 59.5 ± 0.5 kcal/mol, ΔE -31.5 ± 0.4 kcal/mol

CC/C(=[CH:1]\O)[O:2][CH:3]1C[CH2:4]1>>C1[CH:3]=[CH:4]1.CCC([CH2:1]O)=[O:2]
broken O2-C3, C4-H5; formed C1-H5
Ea = 61.7 ± 0.4 kcal/mol, ΔE +26.9 ± 0.4 kcal/mol

C(=C(\OC1CC1)[CH2:2][CH3:1])/[OH:3]>>C(C(OC1CC1)=[CH2:2])=[O:3].[CH4:1]
broken C1-C2, O3-H4; formed C1-H4
Ea = 69.5 ± 0.4 kcal/mol, ΔE +7.8 ± 0.4 kcal/mol

CC/C(=[CH:1]\O)[O:2][CH:3]1CC1>>CCC([CH:1](O)[CH:3]1CC1)=[O:2]
broken O2-C3; formed C1-C3
Ea = 77.6 ± 2.0 kcal/mol, ΔE -26.6 ± 0.4 kcal/mol

C[CH2:1]/[C:2](=C\O)[O:3]C1CC1>>C1CC1[OH:3].C[CH:1]=[C:2]=CO
broken C1-H4, C2-O3; formed O3-H4
Ea = 85.9 ± 0.4 kcal/mol, ΔE +29.9 ± 0.4 kcal/mol